Calculated relative energies of isomers, kcal/mol (gas phase, no zero-point energy; best shapes found; machine-learned potential, ±0.4 kcal/mol)

| isomer | energy |
|---|---|
| CC1=[O+]COCO1 | 0.0 |
| C=[O+]COC(C)=O | 19.1 |
| CC(=O)[O+]1COC1 | 44.2 |

| isomer | energy |
|---|---|
| O=C(O)C1=CCC12CC2 | 0.0 |
| O=C(O)C#CCC1CC1 | 8.6 |
| OC(O)=C=C=CC1CC1 | 38.9 |
| OC(O)=C=C1CC12CC2 | 58.3 |